Loss of water, calculated barrier and reaction energy (gas phase, no zero-point energy; products apart; closed-shell steps only; from a machine-learned potential, ±0.4 kcal/mol)

(barrier, reaction energy; kcal/mol)
C=C[C@@]1(O)C[C@@H](O)C(=C=O)O1>>C=CC1(O)C=CC(=C=O)O1.O  65.7  +11.1
COC(O)/C=C(\C)O>>CO/C=C/C(C)=O.O  62.0  +2.0
COC(O)/C=C(\C)O>>C=C(O)/C=C/OC.O  56.8  +14.2
O=C(O)C1C=CC=CC=C1>>O.O=C=C1C=CC=CC=C1  80.8  +36.1
C=C(Cl)CC(O)BOC>>C=C(Cl)/C=C\BOC.O  62.7  +7.9
N[C@@H](CO)[C@H](O)Cl>>N/C(=C\Cl)CO.O  84.1  +12.3